Easiest reactions found, calculated (gas phase, no zero-point energy; products apart, ions in contact; machine-learned potential, ±0.6 kcal/mol)

**COC[S+]1CC1S(C)(=O)=O**
1. C=[O+]C.CS(=O)(=O)C1CS1; activation energy 26.1 kcal/mol, ΔE 1.8 kcal/mol
2. COC[S+]1CC=S(C)(=O)O1; activation energy 52.3 kcal/mol, ΔE 37.9 kcal/mol
3. COC[S+]1CC1=S(C)(=O)O; activation energy 58.7 kcal/mol, ΔE 40.0 kcal/mol
4. C=S(=O)(O)C1C[S+]1COC; activation energy 67.0 kcal/mol, ΔE 41.2 kcal/mol
5. C=S(=O)=O.COC[S+]1CC1; activation energy 83.6 kcal/mol, ΔE 22.5 kcal/mol

**CC(=O)C(O)SNCS**
1. CC(=O)C(O)S[NH2+]C[S-]; activation energy 36.1 kcal/mol, ΔE 20.4 kcal/mol
2. C/C(O)=C/O.S=NCS; activation energy 44.0 kcal/mol, ΔE 47.0 kcal/mol
3. CC(=O)C(O)=S.NCS; activation energy 50.4 kcal/mol, ΔE -0.7 kcal/mol
4. C=NSC(O)C(C)=O.S; activation energy 54.0 kcal/mol, ΔE 15.8 kcal/mol
5. C/C(O)=C(\O)SNCS; activation energy 71.9 kcal/mol, ΔE 8.8 kcal/mol
6. C=C(O)C(O)SNCS; activation energy 76.6 kcal/mol, ΔE 13.5 kcal/mol
7. C=S.CC(=O)C(O)SN; activation energy 81.0 kcal/mol, ΔE 23.0 kcal/mol